Loss of acetaldehyde, calculated (electronic energies, gas phase; products apart; closed-shell steps only; from a machine-learned potential, ±3 kJ/mol)

barrier, reaction energy in kJ/mol
CC(O)C#CN=C=O>>C#CN=C=O.CC=O  317  63
CCOC(=C=O)C=C1CC1>>CC=O.O=C=C=CC1CC1  221  -9
C[C@H](N)CO[C@H](C)S>>CC(N)CS.CC=O  348  28
C=COC(CCC)NN>>CC=O.CCC/C=N\N  128  1
C=COC(CCC)NN>>CC=O.CCC/C=N/N  138  -2
C=COC(CCC)NN>>CC=O.CCC/C=[NH+]/[NH-]  195  94